Calculated reactions, lowest barriers found (gas phase, no zero-point energy; reactants and products apart; closed-shell steps only)

reactant: CC1(C)NCC(P)C1=O
product: C=NC(C)(C)C(=O)CP
barrier: 260 ± 3 kJ/mol
reaction energy: 62 ± 3 kJ/mol

reactant: CC1(C)NCC(P)C1=O
product: C=C(C)C(=O)C(P)CN
barrier: 299 ± 3 kJ/mol
reaction energy: 58 ± 3 kJ/mol

reactant: CC1(C)NCC(P)C1=O
product: CC1(C)NCC(P)=C1O
barrier: 315 ± 3 kJ/mol
reaction energy: 30 ± 3 kJ/mol

reactant: CC1(C)NCC(P)C1=O
product: CC1(C)N2C[C@H](P)[C@@]21O
barrier: 364 ± 3 kJ/mol
reaction energy: 181 ± 3 kJ/mol

reactant: NCCC1SSC(=O)S1
product: O=C1NCCC(SS)S1
barrier: 111 ± 3 kJ/mol
reaction energy: -38 ± 3 kJ/mol

reactant: NCCC1SSC(=O)S1
product: C=CC1SSC(=O)S1.N
barrier: 275 ± 3 kJ/mol
reaction energy: 66 ± 3 kJ/mol

reactant: NCCC1SSC(=O)S1
product: NCCC(=S)SSC=O
barrier: 303 ± 3 kJ/mol
reaction energy: 63 ± 3 kJ/mol

reactant: CC#CC([SiH3])CBr
product: C=CC#CC.[SiH3]Br
barrier: 189 ± 2 kJ/mol
reaction energy: -19 ± 2 kJ/mol

reactant: CC#CC([SiH3])CBr
product: CC([SiH3])=C=CCBr
barrier: 192 ± 2 kJ/mol
reaction energy: -8 ± 2 kJ/mol

reactant: CC#CC([SiH3])CBr
product: Br.C=C([SiH3])C#CC
barrier: 230 ± 2 kJ/mol
reaction energy: 71 ± 2 kJ/mol

reactant: CC#CC([SiH3])CBr
product: CC#CCC([SiH3])Br
barrier: 266 ± 3 kJ/mol
reaction energy: 1 ± 2 kJ/mol

reactant: CC#CC([SiH3])CBr
product: CC#CC(C)([SiH3])Br
barrier: 275 ± 2 kJ/mol
reaction energy: -2 ± 2 kJ/mol

reactant: C/C=C1/NN1C.O=c1o[nH]nc1Cl
product: C=C[C@]1(N2NOC(=O)[C@H]2Cl)NN1C
barrier: 164 ± 4 kJ/mol
reaction energy: -39 ± 4 kJ/mol

reactant: C/C=C1/NN1C.O=c1o[nH]nc1Cl
product: C=C[C@]1([C@@]2(O)ONN=C2Cl)NN1C
barrier: 173 ± 4 kJ/mol
reaction energy: -29 ± 4 kJ/mol